Loss of ethylene, calculated barrier and reaction energy (gas phase, no zero-point energy; products apart; closed-shell steps only; ±2 kJ/mol)

(barrier, reaction energy; kJ/mol)
CCSC(=O)CC(C)C → C=C.CC(C)CC(=O)S: 321, 120
CCC(C=O)OCN → C=C.NCO/C=C\O: 261, 139
C=C(CN)C(=C)NCC → C=C.C=C(CN)C(C)=N: 239, 64
CCN/C=C(/N)F → C=C.N/C=C(/N)F: 327, 94
C=C(C#CCN=N)CC → C=C.C=C=C=CCN=N: 269, 156
CCON(C)[SiH2]O → C=C.CN(O)[SiH2]O: 274, 85